Calculated reaction energies (gas phase, no zero-point energy; reactants and products apart; closed-shell steps only; machine-learned potential)

{"reactant": "C1=C2NC12.CN1CC2=C(C1)OO2", "reactions_kcal_mol": [{"product": "CN1CC([O-])=C(OC2=[NH+]C=C2)C1", "reaction_energy": -134.9, "error": 0.9}]}

* * *

{"reactant": "BrCCC1=CC1.N#CC#CNS", "reactions_kcal_mol": [{"product": "N#CC(=C=NS)[C@@H]1C[C@H]1CCBr", "reaction_energy": -64.9, "error": 0.8, "type": "addition"}, {"product": "N#CC#CN(S)C1(CCBr)CC1", "reaction_energy": -47.2, "error": 0.8, "type": "addition"}, {"product": "N#CC#CN(S)[C@@H]1C[C@H]1CCBr", "reaction_energy": -45.3, "error": 0.8, "type": "addition"}]}

* * *

{"reactant": "FC/P(=C\\[S-])=[O+]\\C1CC1", "reactions_kcal_mol": [{"product": "C=CC/[O+]=P(=C\\[S-])\\CF", "reaction_energy": -5.6, "error": 0.6}, {"product": "C1=CC1.[OH+]=P(=C[S-])CF", "reaction_energy": 37.7, "error": 0.6}]}

* * *

{"reactant": "CC1(Cl)N=C1N.OC(=S)Br", "reactions_kcal_mol": [{"product": "CC1(Cl)N=C1N.O=C(S)Br", "reaction_energy": -8.8, "error": 0.7, "type": "hydrogen shift, carried by another molecule"}]}

* * *

{"reactant": "CC[C@@H]1N[C@H](C)[C@]1([SiH3])SSC", "reactions_kcal_mol": [{"product": "C=S.CC[C@@H]1N[C@H](C)[C@]1([SiH3])S", "reaction_energy": 34.0, "error": 0.8}]}

* * *

{"reactant": "C/N=N/C(C)(NC)NS", "reactions_kcal_mol": [{"product": "CNC(C)(/N=[NH+]/C)N[S-]", "reaction_energy": 10.7, "error": 0.7, "type": "[1,5] hydrogen shift"}, {"product": "C/N=[NH+]/C(C)(NC)N[S-]", "reaction_energy": 23.0, "error": 0.7, "type": "[1,4] hydrogen shift"}, {"product": "C=NNC(C)(NC)NS", "reaction_energy": -1.1, "error": 0.6, "type": "[1,3] hydrogen shift"}]}

* * *

{"reactant": "C=C1CSCC(=O)O1", "reactions_kcal_mol": [{"product": "O=C1CSCC(=O)C1", "reaction_energy": -8.1, "error": 0.6, "type": "[1,3] shift of a group"}, {"product": "CC(=O)CSC=C=O", "reaction_energy": 12.9, "error": 0.6}, {"product": "C=C(C)OC(=O)C=S", "reaction_energy": 17.2, "error": 0.6}, {"product": "C=C1CSC=C(O)O1", "reaction_energy": 17.0, "error": 0.6, "type": "[1,3] hydrogen shift"}, {"product": "C=C(O)CSC=C=O", "reaction_energy": 25.8, "error": 0.6}, {"product": "C=C(O)OC(=C)C=S", "reaction_energy": 34.0, "error": 0.6}, {"product": "C#CCSCC(=O)O", "reaction_energy": 20.2, "error": 0.6}, {"product": "C=C=CSCC(=O)O", "reaction_energy": 18.6, "error": 0.6}]}

* * *

{"reactant": "CC(S)SC(C)(C)O", "reactions_kcal_mol": [{"product": "CC([S-])[SH+]C(C)(C)O", "reaction_energy": 31.6, "error": 0.6, "type": "[1,3] hydrogen shift"}, {"product": "C=C(C)O.CC(S)S", "reaction_energy": 23.1, "error": 0.6}, {"product": "CC(C)=O.CC(S)S", "reaction_energy": 12.1, "error": 0.6, "type": "loss of acetone"}, {"product": "CC(C)(O)S.CC=S", "reaction_energy": 21.6, "error": 0.6}, {"product": "C=CSC(C)(C)O.S", "reaction_energy": 21.5, "error": 0.6, "type": "loss of hydrogen sulfide"}, {"product": "C=C(C)SC(C)S.O", "reaction_energy": 18.6, "error": 0.6, "type": "loss of water"}]}

* * *

{"reactant": "CN1NC=CC=C1N", "reactions_kcal_mol": [{"product": "C/N=C(N)\\C=C/C=N", "reaction_energy": -13.7, "error": 0.6, "type": "ring opening"}, {"product": "CN1N2CC=CC12N", "reaction_energy": 13.3, "error": 0.6}, {"product": "CN1NCC=CC1=N", "reaction_energy": -5.9, "error": 0.6, "type": "[1,5] hydrogen shift"}]}

* * *

{"reactant": "CC[C@@H]1OCC[C@@H]1C", "reactions_kcal_mol": [{"product": "C/C=C/C(C)CCO", "reaction_energy": 10.4, "error": 0.3}, {"product": "CC/C=C(/C)CCO", "reaction_energy": 10.0, "error": 0.3}]}

* * *

{"reactant": "C=C1C([C@@H](O)CCN)=C[C@H]1Cl", "reactions_kcal_mol": [{"product": "NCCC(O)C1=C(CCl)C=C1", "reaction_energy": 34.8, "error": 0.8, "type": "[1,5] shift of a group"}, {"product": "C=C1[C@H](Cl)C[C@]12[C@@H](O)[C@@H]2CN", "reaction_energy": 10.3, "error": 0.8}, {"product": "C=C1C(C=O)=CC1Cl.CCN", "reaction_energy": 18.9, "error": 0.8}, {"product": "O[C@H]1CCNC[C@H]2C1=C[C@H]2Cl", "reaction_energy": -6.6, "error": 0.8}]}

* * *

{"reactant": "CC/C([SiH3])=N/C(C)=O", "reactions_kcal_mol": [{"product": "CCC1N=C(C)O[SiH2]1", "reaction_energy": -36.0, "error": 0.6}, {"product": "CCC(=[SiH2])/N=C(/C)O", "reaction_energy": 23.8, "error": 0.6, "type": "[1,5] hydrogen shift"}, {"product": "CCC1=NC(C)O[SiH2]1", "reaction_energy": -31.2, "error": 0.6}]}